Computed reactions, easiest found (electronic energies, gas phase; relative to the pair in contact; products in contact)

From C=[N+]([O-])[O-].O=C(F)CC1CC1

| product | barrier (eV) | reaction energy (eV) | kind |
|---|---|---|---|
| C=[N+]([O-])F.O=C([O-])CC1CC1 | 1.98 ± 0.03 | 0.41 ± 0.03 |  |
| O=C1CCC(C[N+](=O)[O-])C1.[F-] | 1.99 ± 0.03 | -1.02 ± 0.03 |  |
| O=NCC(CC[O-])CC(=O)F | 2.98 ± 0.09 | -0.51 ± 0.03 |  |